Calculated relative energies of isomers, kcal/mol (gas phase, no zero-point energy; best shapes found; machine-learned potential, ±0.6 kcal/mol)

isomer,energy
CCC(CO)C(=S)NC,0.0
CC[C@H]1CO[C@]1(S)NC,27.2
CC[C@H]1CO[C@]1([S-])[NH2+]C,43.6

---

isomer,energy
C/N=C(\C)CC(O)Cl,0.0
C/N=C(\Cl)CC(C)O,1.8
C/N=C(\C)C(Cl)CO,5.2

---

isomer,energy
C#CC1CNCCC1=O,0.0
C#CC1CCNCC1=O,2.6
C#C[C@]12CNCC[C@H]1O2,23.5
C=C=C1CNCC=CO1,26.1

---

isomer,energy
CC1CCSCS1,0.0
C[C@H]1SCS[C@H]1C,0.3
C1CCSCSC1,6.0
C=CC(C)SCS,19.2
C/C=C/CSCS,20.6
C=CCCSCS,22.8